Calculated reactions and barriers (gas phase, electronic energies; products apart; ±0.7 kcal/mol)

reactant: C=C(C)[C:1](C(=C)C=O)([NH2:2])[OH:3]
product: C=C(C)[C:1](C(=C)C=O)=[O:3].[NH3:2]
bonds: broken C1–N2, O3–H4; formed N2–H4
reaction energy: 11 kcal/mol
barrier: 41 kcal/mol

reactant: C=C(C)[C:1](N)([OH:2])[C:3](=C)C=[O:4]
product: C=C(C)[C:1](N)=[O:2].C=[C:3]=C[OH:4]
bonds: broken C1–C3, O2–H5; formed O4–H5
reaction energy: 25 kcal/mol
barrier: 44 kcal/mol

reactant: C=C(C)[C:1](C(=C)C=O)([NH2:2])[OH:3]
product: C=C(C)[C:1](C(=C)C=O)=[NH:2].[OH2:3]
bonds: broken C1–O3, N2–H4; formed O3–H4
reaction energy: 14 kcal/mol
barrier: 55 kcal/mol

reactant: C=C(C)[C:1](O)([NH2:2])[C:3](=C)C=[O:4]
product: C=C(C)[C:1](O)=[NH:2].C=[C:3]=C[OH:4]
bonds: broken C1–C3, N2–H5; formed O4–H5
reaction energy: 35 kcal/mol
barrier: 58 kcal/mol

reactant: C=C(C(N)(O)[C:2](C=O)=[CH2:3])[CH3:1]
product: C=C1[C@](N)(O)[C@@H:2](C=O)[CH2:3][CH2:1]1
bonds: broken C1–H4; formed C1–C3, C2–H4
reaction energy: -13 kcal/mol
barrier: 93 kcal/mol

reactant: c1coc(-c2cn[cH:2][nH:1]2)c1
product: C1=N[CH2:2][N:1]=C1c1ccco1
bonds: broken N1–H3; formed C2–H3
reaction energy: 15 kcal/mol
barrier: 53 kcal/mol